Isomers by computed energy, kJ/mol (electronic energies, gas phase; best shapes found; from a machine-learned potential)

isomer,energy
C=CC1=NSCN1,0
C=CC1=N[SH+]C[N-]1,128 ± 2
C=C=C1NCSN1,152 ± 2
C1=C2NCSN2C1,152 ± 2
C/C=C1/N=[S+]C[N-]1,155 ± 9
C=C/C(N=S)=N/C,168 ± 9
C=C/C(=N/[S-])[NH+]=C,169 ± 2

---

isomer,energy
C=P1(F)C[SiH2]CO1,0
FP1COC[SiH2]C1,32 ± 2
FCP1C[SiH2]CO1,58 ± 2
O=C[SiH2]CPCF,172 ± 2
FCP1C[SiH-]C[OH+]1,334 ± 2

---

isomer,energy
NO[C@H]1C(=O)ON[C@]1(N)O,0
NOC(C(=O)O)/C(N)=[NH+]\[O-],36 ± 3
NO/C=C(/O)ONC(N)=O,63 ± 3
NO[C@H]1[C@@]2(O)ON[C@]1(N)O2,145 ± 3

---

isomer,energy
O=C/C=C1/SC1Cl,0
O=CC1S/C1=C\Cl,4 ± 2
O=C[C@H]1C(=S)[C@@H]1Cl,59 ± 2
[S-]C1=C[O+]=CC1Cl,101 ± 9
S=C1[C@H](Cl)[C@@H]2O[C@H]12,104 ± 2